Calculated reaction path (gas phase, no zero-point energy; ±0.6 kcal/mol)

O=C/C(CO)=N\C=C=S → O/C=C(/CO)N=C=C=S ([1,5] hydrogen shift)

14
reactant, positions in Å
O 0.59 2.34 -0.12
C 0.80 1.29 -0.71
C 0.38 -0.06 -0.24
C 0.75 -1.19 -1.16
O 0.03 -1.08 -2.39
N -0.29 -0.35 0.83
C -0.71 0.62 1.72
C -1.42 0.23 2.78
S -2.25 -0.17 4.02
H 1.34 1.28 -1.67
H 1.80 -1.14 -1.43
H 0.56 -2.14 -0.65
H -0.90 -1.20 -2.19
H -0.50 1.67 1.59

14
transition state, 22.8 kcal/mol above the reactant
O 0.35 2.10 0.37
C 0.71 1.18 -0.44
C 0.38 -0.17 -0.26
C 0.80 -1.18 -1.28
O 0.02 -1.11 -2.47
N -0.35 -0.59 0.77
C -0.76 0.32 1.65
C -1.45 0.35 2.76
S -2.21 0.68 4.07
H 1.30 1.49 -1.31
H 1.83 -1.00 -1.61
H 0.75 -2.17 -0.83
H -0.89 -1.31 -2.23
H -0.27 1.53 1.19

14
product, +14.8 kcal/mol relative to the reactant
O 0.66 2.02 0.72
C 0.96 1.10 -0.20
C 0.40 -0.14 -0.31
C 0.82 -1.08 -1.40
O -0.24 -1.38 -2.28
N -0.60 -0.63 0.50
C -1.09 0.04 1.47
C -1.77 0.43 2.47
S -2.52 1.07 3.70
H 1.72 1.42 -0.89
H 1.61 -0.64 -1.99
H 1.21 -2.00 -0.94
H -0.94 -1.77 -1.76
H -0.03 1.68 1.31

Changing bonds at start, saddle and product (Å; atoms numbered as listed): C7–H14 1.08, 1.38, 1.96; O1–H14 2.14, 1.18, 0.98


NC1(O)BNOC1 → N.O=C1BNOC1 (loss of ammonia)

14
reactant, positions in Å
N 1.35 -1.10 0.06
C 0.19 -0.31 -0.29
O -0.25 -0.68 -1.60
B 0.30 1.28 -0.30
N -0.90 1.71 0.24
O -1.80 0.67 0.60
C -0.96 -0.49 0.70
H 2.19 -0.55 0.12
H 1.24 -1.62 0.91
H 0.32 -1.41 -1.85
H 1.15 2.00 -0.68
H -1.34 2.60 0.36
H -0.56 -0.53 1.72
H -1.59 -1.35 0.48

14
transition state, 40.2 kcal/mol above the reactant
N 1.28 -1.15 -0.11
C 0.06 -0.25 -0.38
O -0.20 -0.72 -1.64
B 0.23 1.34 -0.32
N -0.91 1.77 0.31
O -1.81 0.74 0.70
C -1.03 -0.45 0.69
H 2.16 -0.66 -0.10
H 1.21 -1.78 0.68
H 0.90 -1.49 -1.16
H 1.07 2.05 -0.74
H -1.35 2.66 0.45
H -0.58 -0.58 1.68
H -1.70 -1.27 0.44

14
product, +1.6 kcal/mol relative to the reactant
N 1.64 -2.20 0.69
C -0.24 0.35 -0.84
O 0.36 -0.41 -1.56
B -0.54 1.91 -0.97
N -1.25 2.17 0.18
O -1.48 1.10 1.07
C -0.92 -0.07 0.46
H 2.60 -1.90 0.81
H 1.65 -3.21 0.75
H 1.38 -1.95 -0.26
H -0.28 2.72 -1.79
H -1.67 3.00 0.56
H -0.20 -0.53 1.14
H -1.72 -0.77 0.24

Changing bonds at start, saddle and product (Å; atoms numbered as listed): N1–C2 1.45, 1.54, 3.52; O3–H10 0.96, 1.43, 2.26; N1–H10 2.19, 1.17, 1.01